Computed activation energies (gas phase, no zero-point energy; machine-learned potential, ±3 kJ/mol)

reactant: O=P(O)(O)O/C=C\[SiH3]
product: O[PH]1(O)OC=C[SiH2]O1
barrier: 128 kJ/mol